Calculated start, saddle point and product (gas phase, no zero-point energy; ±3 kJ/mol)

C[C@@H]([C@H](C)F)[C@@H](S)CCO → C=C[C@H](S)[C@@H](C)[C@H](C)F.O (loss of water)

Reactant (Å):
C 0.742 2.084 0.630
C 0.233 0.935 1.468
F 0.742 1.085 2.764
C 0.626 -0.461 0.978
C 2.141 -0.639 1.020
C 0.052 -0.756 -0.418
S 0.482 -2.441 -0.974
C -1.454 -0.525 -0.556
C -1.915 -0.494 -2.003
O -1.347 0.606 -2.708
H 0.326 2.038 -0.376
H 1.828 2.058 0.559
H 0.448 3.026 1.085
H -0.848 1.002 1.582
H 0.171 -1.164 1.685
H 2.619 -0.100 0.201
H 2.540 -0.264 1.959
H 2.407 -1.686 0.920
H 0.563 -0.122 -1.148
H -0.141 -3.075 0.029
H -1.996 -1.302 -0.011
H -1.731 0.430 -0.105
H -1.583 -1.387 -2.525
H -3.005 -0.460 -2.049
H -1.828 1.398 -2.463

Transition state (Å), 290 kJ/mol above it:
C 0.980 1.973 0.507
C 0.345 0.896 1.352
F 0.775 1.075 2.674
C 0.682 -0.542 0.955
C 2.183 -0.800 1.046
C 0.109 -0.881 -0.429
S 0.471 -2.628 -0.901
C -1.358 -0.570 -0.555
C -1.950 -0.547 -1.847
O -2.027 1.279 -1.940
H 0.620 1.917 -0.520
H 2.064 1.881 0.509
H 0.716 2.951 0.905
H -0.735 1.025 1.373
H 0.175 -1.179 1.687
H 2.714 -0.314 0.225
H 2.576 -0.415 1.984
H 2.392 -1.864 0.987
H 0.669 -0.322 -1.184
H -0.425 -3.172 -0.067
H -1.985 -0.934 0.253
H -1.647 0.823 -0.873
H -1.341 -0.691 -2.728
H -2.998 -0.784 -1.971
H -2.934 1.610 -1.900

Product (Å), at 33 kJ/mol:
C 0.951 1.740 0.057
C 0.322 0.769 1.024
F 0.702 1.139 2.320
C 0.716 -0.697 0.847
C 2.223 -0.891 0.968
C 0.162 -1.255 -0.471
S 0.502 -3.045 -0.658
C -1.306 -1.027 -0.655
C -1.859 -0.523 -1.759
O -2.139 2.558 -0.575
H 0.657 1.505 -0.966
H 2.037 1.710 0.129
H 0.605 2.745 0.276
H -0.763 0.870 0.995
H 0.226 -1.237 1.664
H 2.737 -0.516 0.082
H 2.599 -0.354 1.837
H 2.472 -1.943 1.072
H 0.703 -0.813 -1.312
H -0.160 -3.424 0.443
H -1.939 -1.343 0.170
H -2.145 1.634 -0.837
H -1.252 -0.218 -2.602
H -2.932 -0.439 -1.860
H -3.051 2.840 -0.649

Bond lengths, start to saddle to product (Å; atoms in order): C8–H22 1.09, 1.46, 2.80; C9–O10 1.42, 1.83, 3.31; O10–H22 2.64, 1.22, 0.96